Isomers, calculated energies in kcal/mol (gas phase, no zero-point energy; best shapes found; ±0.5 kcal/mol)

| isomer | energy |
|---|---|
| CC1N=COCS1 | 0.0 |
| C=NC(C)SC=O | 6.4 |
| C=CSCOC=N | 16.2 |

| isomer | energy |
|---|---|
| C/C(O)=C\C(N)=S | 0.0 |
| NC1=CC(O)CS1 | 2.9 |
| NC1(O)C=CCS1 | 4.0 |
| CS/C(N)=C\C=O | 10.2 |
| N=C=CC(O)CS | 28.5 |
| [NH2+]=C1CC([O-])CS1 | 43.1 |

| isomer | energy |
|---|---|
| O=C1CCC1(F)F | 0.0 |
| C=C1COC1(F)F | 9.2 |
| O=CC1CC1(F)F | 10.6 |
| OCC1=CC1(F)F | 36.5 |
| FC1(F)CC12CO2 | 45.1 |

| isomer | energy |
|---|---|
| O=C1[C@@H]2B[C@@]1(Cl)CC2 | 0.0 |
| ClC1=C2BC(CC1)O2 | 38.0 |
| ClC1=C2[BH-]3C(CC1)[O+]32 | 38.4 |
| Cl[C@@H]1CC[C@H]2[B-]3=C1[O+]32 | 73.7 |

| isomer | energy |
|---|---|
| C=CC(S)OC/C=C\S(C)=O | 0.0 |
| C=CC(S)O/C=C/[CH-][S+](C)O | 20.8 |
| C=CC(S)OC/C=C\[S+]([CH2-])O | 27.7 |

| isomer | energy |
|---|---|
| O=C(F)C1OCN=C1Cl | 0.0 |
| C=NC(Cl)(C=O)C(=O)F | 12.8 |
| C=NC(Cl)C(=O)C(=O)F | 14.2 |
| O=C(F)C1OC=[NH+][C-]1Cl | 41.0 |